Calculated reactions and barriers (gas phase, electronic energies; reactants and products apart; from a machine-learned potential, ±0.8 kcal/mol)

C1N2NC([OH:1])=[C:2]12.CC1(CO)CO1 → C1N2NC(=[O:1])[CH:2]12.CC1(CO)CO1 (hydrogen shift, carried by another molecule): broken O1–H3; formed C2–H3; Ea = 13.4 kcal/mol, ΔE = -54.9 kcal/mol